Loss of methanol, calculated barrier and reaction energy (electronic energies, gas phase; products apart; closed-shell steps only; machine-learned potential)

(barrier, reaction energy; kcal/mol)
- CON(N)CSC → CO.CSCN=N: 40 ± 1, -12 ± 1
- C=C1NC(N)(OC)CO1 → C=C1NC(=N)CO1.CO: 47 ± 1, 10 ± 1
- CON(N)CSC → CO.CS/C=N/N: 48 ± 1, -19 ± 1
- COCNN → C=[NH+][NH-].CO: 53 ± 1, 31 ± 1
- COCNN → C=NN.CO: 57 ± 1, 10 ± 1
- C=C(C)C(F)(NO)OC → C=C(C)/C(F)=N/O.CO: 60 ± 1, 10 ± 1
- CO[C@@H](C)C[Si@](N)(Br)CBr → C/C=C\[Si](N)(Br)CBr.CO: 63 ± 1, 18 ± 1
- CO[C@@H]1[C@@H](C)CN1OC → CO.COC1=NCC1C: 65 ± 2, -23 ± 1
- COC(C)(ON)C(C)(C)N → C=C(ON)C(C)(C)N.CO: 69 ± 1, 20 ± 1
- CCC(F)(Cl)OC → C/C=C(/F)Cl.CO: 85 ± 1, 31 ± 1
- CCC(F)(Cl)OC → C/C=C(\F)Cl.CO: 85 ± 1, 31 ± 1
- C[C@@H](CO)C[C@@H](C)Cl → C/C=C/C(C)Cl.CO: 89 ± 2, 26 ± 1